Calculated start, saddle point and product (gas phase, electronic energies; machine-learned potential, ±0.7 kcal/mol)

CC1(S)C=C(CF)OC1 → CC1=CC(S)(CF)OC1 ([1,3] shift of a group)

Start (Å)
C 2.0 -1.0 -0.2
C 0.6 -0.5 -0.6
S 0.4 -0.5 -2.4
C 0.3 0.9 -0.1
C -0.9 0.9 0.4
C -1.8 2.0 0.8
F -2.0 2.0 2.2
O -1.5 -0.3 0.4
C -0.5 -1.3 0.2
H 2.2 -0.9 0.9
H 2.2 -2.0 -0.5
H 2.8 -0.3 -0.7
H 0.9 -1.7 -2.6
H 0.9 1.8 -0.3
H -2.7 2.0 0.3
H -1.3 3.0 0.6
H -0.1 -1.6 1.1
H -0.9 -2.1 -0.4

Saddle point (Å), 41 kcal/mol above the start
C 2.3 -1.1 0.2
C 0.9 -0.5 0.2
S -0.1 -0.1 -2.3
C 0.5 0.8 0.2
C -0.9 0.8 0.3
C -1.9 1.9 0.1
F -2.3 2.3 1.4
O -1.4 -0.4 0.6
C -0.3 -1.3 0.6
H 2.6 -1.3 1.2
H 2.3 -2.0 -0.4
H 3.0 -0.4 -0.3
H -0.3 -0.6 -3.5
H 1.1 1.7 -0.0
H -2.8 1.6 -0.4
H -1.4 2.7 -0.4
H -0.2 -1.7 1.7
H -0.5 -2.1 -0.0

Product (Å), -2 kcal/mol from the start
C 2.3 -0.9 1.0
C 1.0 -0.5 0.4
S -0.8 0.4 -2.5
C 0.7 0.6 -0.2
C -0.8 0.5 -0.7
C -1.6 1.7 -0.3
F -1.5 1.9 1.1
O -1.3 -0.6 -0.0
C -0.2 -1.4 0.5
H 2.2 -1.1 2.0
H 2.7 -1.9 0.5
H 3.1 -0.2 0.8
H -2.1 0.3 -2.6
H 1.3 1.4 -0.5
H -2.6 1.5 -0.5
H -1.3 2.6 -0.8
H -0.4 -1.7 1.5
H -0.1 -2.3 -0.2

Changing bonds at start, saddle and product (Å; atoms numbered as listed): C2–S3 1.84, 2.72, 3.53; S3–C5 3.39, 2.80, 1.84